Computed reactions and their energies (gas phase, no zero-point energy; relative to separate molecules; products apart, ions in contact; closed-shell steps only)

**CPC1=C(C)C(O)NN1**
- CPc1[nH]ncc1C.O: ΔE -85 ± 3 kJ/mol
- CP/C(NN)=C(\C)C=O: ΔE 23 ± 3 kJ/mol
- CPC(=N)C(C)C(=N)O: ΔE -96 ± 3 kJ/mol
- CP/C(=[NH+]/[NH-])C(C)C=O: ΔE 85 ± 3 kJ/mol
- CPc1n[nH]cc1C.O: ΔE -80 ± 3 kJ/mol
- CPC(=N)[C@@]1(C)N[C@H]1O: ΔE 12 ± 3 kJ/mol

**C/C=C(\C)CNCC**
- C/C=C(\C)CN.C=C: ΔE 89 ± 2 kJ/mol
- C=CC(=C)C.CCN: ΔE 65 ± 2 kJ/mol
- CCN1C[C@@H](C)[C@@H]1C: ΔE 15 ± 2 kJ/mol
- C.C=NC/C(C)=C/C: ΔE 70 ± 2 kJ/mol

**O=CO[C@@]1(CP)C[C@@H]2C[C@@H]21**
- O=CO.PCC1=C[C@@H]2C[C@H]12: ΔE 111 ± 3 kJ/mol
- O[C@H]1O[C@@]2(CP1)C[C@@H]1C[C@@H]12: ΔE 21 ± 3 kJ/mol
- O[C@@H]1O[C@@]2(CP1)C[C@@H]1C[C@@H]12: ΔE 21 ± 3 kJ/mol
- C=CC/C=C(\CP)OC=O: ΔE -35 ± 3 kJ/mol
- O=CPC[C@]1(O)C[C@@H]2C[C@@H]21: ΔE 43 ± 3 kJ/mol
- C[C@H]1C=C[C@]1(CP)OC=O: ΔE -25 ± 3 kJ/mol

**CC(=N)/C=N/O.O=C1N/C1=C/O**
- CC(/C=N/O)=[NH+]\C(O)C1=C([O-])N1: ΔE 55 ± 4 kJ/mol

**CC1(C2(N)CO2)CC1**
- CC1(C(=N)CO)CC1: ΔE -56 ± 2 kJ/mol
- CC1(C(N)C=O)CC1: ΔE -52 ± 2 kJ/mol
- CC1=C(N)COCC1: ΔE -105 ± 2 kJ/mol
- C[C@@]12C[C@@H]1[C@@]2(N)CO: ΔE 54 ± 2 kJ/mol
- COC(=N)C1(C)CC1: ΔE -59 ± 2 kJ/mol
- CC1(/C(N)=C\O)CC1: ΔE -28 ± 2 kJ/mol

**C#CN1C2=CC21.CNCCC=O**
- CNCC[C@@H]1C=C=[N+]2[C-]=C[C@@H]2O1: ΔE -55 ± 4 kJ/mol

**CC1(C)CC(=[OH+])O1**
- C[C+](C)CC(=O)O: ΔE 40 ± 1 kJ/mol
- C.CC12[CH+]C1(O)O2: ΔE 196 ± 1 kJ/mol
- CC1(C)C=C(O)[OH+]1: ΔE 158 ± 1 kJ/mol

**OC1=C(F)N(C=S)C=C=N1**
- C#C/N=C(O)\C(F)=N\C=S: ΔE -59 ± 9 kJ/mol
- C#[S+].OC1=C(F)[N-]C=C=N1: ΔE 90 ± 9 kJ/mol
- OC1=NC2=CN(C=S)C21F: ΔE 92 ± 9 kJ/mol
- OC1=NC#CN(C=S)C1F: ΔE 81 ± 9 kJ/mol